Isomers by computed energy, kcal/mol (gas phase, no zero-point energy; best shapes found; from a machine-learned potential, ±0.8 kcal/mol)

isomer,energy
CSC[C@@H](NC=N)[C@@](C)(N)O,0.0
CSC[C@H]1N[C@H](N)O[C@]1(C)N,0.9
CSC[C@@H](/N=C/N)[C@@](C)(N)O,3.3
CSC[C@@H](N)[C@@](C)(N)OC=N,8.1
CSC[C@@H](N[C@H](N)O)C(C)=N,9.1

isomer,energy
C=C=NC(=O)C(=C=C)SC,0.0
C#CNC(=O)C(=C=C)SC,6.7
C#CN/C(O)=C(/C#C)SC,21.1